Calculated relative energies of isomers, kJ/mol (gas phase, no zero-point energy; best shapes found)

CC1CC(=N)CCO1  0
CC1CC(N)=CCO1  14 ± 2
C/C=C/C(N)=C\CO  65 ± 2

---

O=N/C=C\[PH2]=O  0
O=[N+]([O-])/C=C\P  102 ± 9
[O-]/[N+](O)=C/C=P  124 ± 9

---

OCC1CP1  0
OC/C=C/P  20 ± 1
PCC1CO1  61 ± 1

---

CC1=[O+]C(=N)CC1  0
CC(=O)CCC#[NH+]  7 ± 2
CC(=[OH+])CCC#N  22 ± 2
C=C(O)CCC#[NH+]  61 ± 2
CC(=[OH+])CC=C=N  88 ± 2

---

C/C(Cl)=C/C(=O)P  0
C/C(Cl)=C/C(O)=P  16 ± 2
C/C(Cl)=C/C1OP1  21 ± 2
C[C@@H](Cl)[C@@H]1PC1=O  36 ± 2
CC(Cl)=C=C(O)P  100 ± 2

---

C=C(N)C=C=O  0
N=CCC=C=O  11 ± 2
NC(=O)C1=CC1  75 ± 2
NC1CC1=C=O  97 ± 2
N/C=C1\CC1=O  111 ± 2
N=CCC#CO  142 ± 2

---

COC(=N)C1=CNCC1  0
CO/C(N)=C1/C=NCC1  38 ± 3
C=[NH+][CH-]C(=C)C(=N)OC  170 ± 3

---

CC#CC(C)(C)N(C)C(N)=O  0
CC#CC(C)(C)[NH+](C)C(=N)[O-]  94 ± 3
C/N=C(\[O-])[NH2+]C(C)=C=C(C)C  118 ± 3

---

CC(CC=N)C(C)(C)Cl  0
C/N=C/C(C)C(C)(C)Cl  14 ± 3
C=NCC(C)C(C)(C)Cl  31 ± 3
C/C(=C/CN)C(C)(C)Cl  37 ± 3
C[C@@H]([C@H]1CN1)C(C)(C)Cl  61 ± 3
[CH2-]/[NH+]=C/C(C)C(C)(C)Cl  158 ± 3

---

C=NC(=O)C(C)(C)C(C)O  0
C=C1[C@@H](C)OCN[C@@]1(C)O  24 ± 3
C=N[C@@](C)(O)C(=C)[C@@H](C)O  71 ± 3